Loss of hydrogen bromide, calculated barrier and reaction energy (electronic energies, gas phase; reactants and products apart; closed-shell steps only; from a machine-learned potential, ±0.7 kcal/mol)

(barrier, reaction energy; kcal/mol)
N=CCC(N)Br.OC1=NS1>>Br.N=CCC=N.O=C=NS  3.4  -9.4
SC(Br)N1CCC1>>Br.S=CN1CCC1  10.7  4.5
N[C@@H]1C[C@@]1(Br)C1=CCS1>>Br.C=C(C=N)C1=CCS1  26.8  1.2
C#CCO[C@@]1(Br)OC=C[C@H]1F>>Br.C#CCOc1occc1F  32.9  13.5
CCC(Cl)(CC)/C(Br)=N/O>>Br.CCC(Cl)(C#[N+][O-])CC  36.0  28.4
CC(C)OC(C)Br>>Br.C=COC(C)C  36.0  23.4
C/C(=C\CCP)C(C)Br>>Br.C/C=C(C)\C=C/CP  49.6  20.6
C/C=C(\C(=O)Br)N(C)O>>Br.C=CC(=C=O)N(C)O  49.7  32.8
CC=C=C(Br)N=O>>Br.C=CC#CN=O  57.6  29.0
CO[C@@H](CBr)[C@@H](C)Cl>>Br.C=C(OC)C(C)Cl  61.2  15.8
CC(=N/N)/C(N)=C(/C)Br>>Br.C=C=C(N)/C(C)=N\N  68.2  34.8
CO[C@@](C)(F)O[C@@H](O)CBr>>Br.C=C(O)OC(C)(F)OC  73.3  19.7